Calculated reaction energies (gas phase, electronic energies; relative to separate molecules; products apart, ions in contact; from a machine-learned potential, ±3 kJ/mol)

Reactant: CCC12OP13=C2OC(=O)C3
Product: CCC(=O)C1=PCC(=O)O1
Reaction energy: -109 kJ/mol

Reactant: CCC12OP13=C2OC(=O)C3
Product: CCC#COC(=O)CP=O
Reaction energy: 43 kJ/mol

Reactant: CCC12OP13=C2OC(=O)C3
Product: C/C=C1\OP(CC=O)C1=O
Reaction energy: -18 kJ/mol

Reactant: CCC12OP13=C2OC(=O)C3
Product: C/C=C1/OP(CC=O)C1=O
Reaction energy: -15 kJ/mol

Reactant: C#CCB(C)O.C=C(N)[SiH2]Br
Product: CB(O)C=C=CC(C)(N)[SiH2]Br
Reaction energy: -95 kJ/mol

Reactant: C#CCB(C)O.C=C(N)[SiH2]Br
Product: C=C(CB(C)O)CC(=N)[SiH2]Br
Reaction energy: -140 kJ/mol

Reactant: C#CCB(C)O.C=C(N)[SiH2]Br
Product: CB(O)CC1=C[SiH2]C(=[NH2+])C1.[Br-]
Reaction energy: -82 kJ/mol

Reactant: C#CCB(C)O.C=C(N)[SiH2]Br
Product: C=C(CB(C)O)C/C(N)=[SiH]/Br
Reaction energy: -72 kJ/mol

Reactant: C#CCB(C)O.C=C(N)[SiH2]Br
Product: C=C(N)[SiH](Br)C(=C)CB(C)O
Reaction energy: -172 kJ/mol

Reactant: C#CCB(C)O.C=C(N)[SiH2]Br
Product: C=C(CB(C)O)[C@]1(N)C[Si@H]1Br
Reaction energy: -93 kJ/mol

Reactant: BrC=C=C1CO1.CC(C)(C)O
Product: CC(C)(C)OC1=C(CO)C1Br
Reaction energy: -118 kJ/mol

Reactant: BrC=C=C1CO1.CC(C)(C)O
Product: CC(C)(C)OC(Br)/C=C1\CO1
Reaction energy: -143 kJ/mol

Reactant: BrC=C=C1CO1.CC(C)(C)O
Product: CC(C)(C)O/C(=C\Br)C1CO1
Reaction energy: -163 kJ/mol

Reactant: BrC=C=C1CO1.CC(C)(C)O
Product: CC(C)(C)OC(Br)/C=C1/CO1
Reaction energy: -143 kJ/mol

Reactant: CCC(N)(F)/C=C/O
Product: CCC(=N)/C=C/O.F
Reaction energy: 51 kJ/mol

Reactant: CCC(N)(F)/C=C/O
Product: CC/C(N)=C/C=O.F
Reaction energy: -13 kJ/mol

Reactant: CCC(N)(F)/C=C/O
Product: CCC(N)(F)CC=O
Reaction energy: -35 kJ/mol

Reactant: CCC(N)(F)/C=C/O
Product: CC/C(F)=C/C=O.N
Reaction energy: 51 kJ/mol

Reactant: CCC(N)(F)/C=C/O
Product: C=C.N/C(F)=C/CO
Reaction energy: 144 kJ/mol

Reactant: NN1CCC1(S)S
Product: N[NH+]1CCC1([S-])S
Reaction energy: 51 kJ/mol

Reactant: NN1CCC1(S)S
Product: NN1CCC1=S.S
Reaction energy: 7 kJ/mol

Reactant: NN1CCC1(S)S
Product: CCN(N)C(=S)S
Reaction energy: -88 kJ/mol

Reactant: NN1CCC1(S)S
Product: C=CN=C(S)S.N
Reaction energy: -62 kJ/mol

Reactant: CS(=O)C(=O)CC(=O)B(O)O
Product: CSO.O=C1CC(=O)B(O)O1
Reaction energy: 20 kJ/mol

Reactant: CS(=O)C(=O)CC(=O)B(O)O
Product: CS(=O)C(=O)/C=C(/O)B(O)O
Reaction energy: 23 kJ/mol

Reactant: CS(=O)C(=O)CC(=O)B(O)O
Product: CS(=O)/C(O)=C/C(=O)B(O)O
Reaction energy: 34 kJ/mol